Calculated relative energies of isomers, kcal/mol (gas phase, no zero-point energy; best shapes found; from a machine-learned potential)

isomer,energy
CCCC(=O)CC(C)C,0.0
CC/C=C(\O)CC(C)C,10.6 ± 0.4
CCC/C(O)=C/C(C)C,10.8 ± 0.4

isomer,energy
O=C(/C=C\O)COS(=O)(=O)O,0.0
O=CCC1(O)COS(=O)(=O)O1,5.5 ± 0.8
O=CCC(=O)COS(=O)(=O)O,5.8 ± 0.8
O=CC/C(O)=C/OS(=O)(=O)O,16.0 ± 0.8
O=CCC(=O)C[OH+]S(=O)(=O)[O-],20.1 ± 0.8